Calculated reaction energies (gas phase, no zero-point energy; relative to separate molecules; products apart, ions in contact)

**C=CC/C=C/C(C)=O.[CH2-][S+](C)C**

| product | reaction energy (kcal/mol) |
|---|---|
| C=C/C=C\C=C(/C)[O-].C[S+](C)C | -7.4 ± 0.8 |

* * *

**BN1CC(C)N1.N=C=N/C=N/N**

| product | reaction energy (kcal/mol) |
|---|---|
| BN1N[C@@H](C)[C@H]1C(=N)/N=C\NN | -28.4 ± 0.8 |

* * *

**CC1(CO)C=CO1**

| product | reaction energy (kcal/mol) |
|---|---|
| C/C(=C/C=O)CO | -22.6 ± 0.3 |
| C=O.CC1=CCO1 | +21.4 ± 0.3 |
| C[C@@]12CO[C@@H](C1)O2 | -7.0 ± 0.3 |
| C#C.CC(=O)CO | +13.4 ± 0.3 |

* * *

**CN(CBr)CC(C)(C)Br**

| product | reaction energy (kcal/mol) |
|---|---|
| Br.CC(C)=CN(C)CBr | +20.3 ± 0.7 |
| Br.C=C(C)CN(C)CBr | +22.2 ± 0.7 |
| CC(CBr)CN(C)CBr | +2.3 ± 0.6 |
| C=NC.CC(C)(Br)CBr | +20.0 ± 0.6 |

* * *

**CC1=C2C(CS1)N2N**

| product | reaction energy (kcal/mol) |
|---|---|
| CC1=[S+]CC=C1[N-]N | -24.1 ± 2.1 |

* * *

**C=CC1(N)OS1.C=N/C=N\CN**

| product | reaction energy (kcal/mol) |
|---|---|
| C=N[C@@H](CC[C@]1(N)OS1)/N=C/N | -36.6 ± 0.8 |